Computed reactions, easiest found (gas phase, electronic energies; relative to the pair in contact; products in contact; ±0.7 kcal/mol)

reaction, barrier, reaction energy (kcal/mol)
C=[N+]([O-])[O-].CC(Cl)C(F)F>>C=[N+]([O-])OC(C)C(F)F.[Cl-],27,-7
C=[N+]([O-])[O-].CC(Cl)C(F)F>>C[C-](Cl)C(F)F.C[N+](=O)[O-],32,+28
C=[N+]([O-])[O-].CC(Cl)C(F)F>>C=CC(F)F.C=[N+]([O-])O.[Cl-],32,-2
C=[N+]([O-])[O-].CC(Cl)C(F)F>>C=CC(F)F.C[N+](=O)[O-].[Cl-],34,-12
C=[N+]([O-])[O-].CC(Cl)C(F)F>>CC=C(F)F.C[N+](=O)[O-].[Cl-],35,-8
C=[N+]([O-])[O-].CC(Cl)C(F)F>>C=[N+]([O-])O.CC=C(F)F.[Cl-],37,+1
C=[N+]([O-])[O-].CP(C)CCl>>C=[N+]([O-])OCP(C)C.[Cl-],20,-9
C=[N+]([O-])[O-].CP(C)CCl>>CP(C)CC[N+](=O)[O-].[Cl-],23,-38
C=[N+]([O-])[O-].CP(C)CCl>>CP(C)[CH-]Cl.C[N+](=O)[O-],26,+24
C=[N+]([O-])[O-].CP(C)CCl>>C[N+](=O)[O-].[CH2-]P(C)CCl,30,+27
C=[N+]([O-])[O-].CP(C)CCl>>C=N[O-].CP(C)(=O)CCl,33,-48
C=[N+]([O-])[O-].CP(C)CCl>>C=PC.CC[N+](=O)[O-].[Cl-],47,-18
C=[N+]([O-])[O-].CP(C)CCl>>CP(C)[N+]([O-])([O-])CCCl,54,+7